Calculated relative energies of isomers, kcal/mol (gas phase, no zero-point energy; best shapes found; from a machine-learned potential)

| isomer | energy |
|---|---|
| SC1=C2OCN=C2N=CC1 | 0.0 |
| S=C1C=CN=C2NCOC12 | 4.9 ± 0.7 |
| S=C1CC=NC2=C1OCN2 | 8.6 ± 0.7 |
| [S-]C1=CCN=C2NC[O+]=C12 | 30.0 ± 2.1 |

| isomer | energy |
|---|---|
| CC/C=N\P(N)F | 0.0 |
| C=CCNP(N)F | 4.5 ± 0.5 |
| CC1CN1P(N)F | 11.3 ± 0.5 |
| CC1C[NH2+]P(F)[N-]1 | 16.4 ± 0.5 |
| CC(CF)/N=P/N | 26.8 ± 0.5 |

| isomer | energy |
|---|---|
| C/C=C\C(=S)C(C)N | 0.0 |
| CC=C=C(S)C(C)N | 13.8 ± 0.6 |
| C/C=C\[C@]1(S)N[C@H]1C | 14.6 ± 0.6 |
| CCC1=C(C(C)N)S1 | 24.4 ± 0.6 |

| isomer | energy |
|---|---|
| CCNC(C)(S)C#N | 0.0 |
| CCNC1(C)SC1=N | 12.9 ± 0.6 |
| CC[NH2+]C(C)([S-])C#N | 16.5 ± 0.6 |

| isomer | energy |
|---|---|
| N/C(C=C=O)=N\P | 0.0 |
| N=C(C=C=O)NP | 0.2 ± 0.5 |
| NC(=C=C=O)NP | 6.9 ± 0.5 |
| NC1=C=COPN1 | 14.7 ± 0.5 |
| N=C(C#CO)NP | 31.7 ± 0.5 |
| N/C(C#CO)=N\P | 34.2 ± 0.5 |
| [NH3+]/C(C#C[O-])=N/P | 37.2 ± 0.5 |
| N=C(C#C[O-])[NH2+]P | 41.8 ± 0.5 |

| isomer | energy |
|---|---|
| CC1COC[NH2+]1 | 0.0 |
| C/C=[NH+]/COC | 8.7 ± 0.4 |
| C/C=N/C[OH+]C | 35.6 ± 0.4 |